Computed reactions, easiest found (gas phase, no zero-point energy; reactants and products apart; closed-shell steps only; machine-learned potential, ±0.6 kcal/mol)

# C=C1CN=C(C)NN1C

| product | barrier (kcal/mol) | reaction energy (kcal/mol) |
|---|---|---|
| C=C=NC.C=NC(C)=N | 53 | 21 |
| C=C1NCC(=C)N(C)N1 | 64 | 12 |
| CC1=NCC(C)=[N+](C)[N-]1 | 69 | -2 |
| C=NC(=C)C/N=C(/C)N | 81 | -13 |

# C=C/C=N/C.CC([SiH3])ON

| product | barrier (kcal/mol) | reaction energy (kcal/mol) |
|---|---|---|
| C/C=C\N(C)[SiH2]C(C)ON | 25 | -37 |
| CN/C=C\CNOC(C)[SiH3] | 26 | -14 |
| CN/C=C\CCC([SiH3])ON | 51 | -17 |